Loss of hydrogen cyanide: 6 computed examples (electronic energies, gas phase; products apart; closed-shell steps only; machine-learned potential, ±0.03 eV)

barrier, reaction energy in eV
C=NC1PCC(=O)C1=O → C#N.O=C1CPC=C1O: 1.95, -0.23
CCC(=N)/C(=N\C=N)SC → C#N.CCC(=N)C(=N)SC: 2.64, 0.33
C=NCC1=CC1=O → C#N.C=C1CC1=O: 2.17, 0.43
C=NOC(=C)C → C#N.CC(C)=O: 1.14, -1.68
N#CCPCOc1ccccc1 → C#N.C=PCOc1ccccc1: 4.46, 1.35
CC(Cl)(C#CO)C(C)(C)C=N → C#N.CC(C)C(C)(Cl)C#CO: 4.24, 0.36